Substituent effects on [R]CN with 2-methoxybutadiene (addition), computed (gas phase, no zero-point energy; relative to separate molecules; lowest routes found; ±0.6 kcal/mol)

R = silyl: C=CC(=C)OC.NC[SiH3] → CO/C(C)=C/CNC[SiH3]

R,barrier / kcal/mol,reaction energy / kcal/mol
H,33.9,-15.1
silyl,34.7,-15.7
trifluoromethyl,39.7,-13.7
hydroxy,41.8,-14.1
fluoro,44.1,-14.8